Easiest reactions found, calculated (gas phase, no zero-point energy; products apart; closed-shell steps only; from a machine-learned potential)

product, barrier, reaction energy (kcal/mol)

CCC1=C(C)C(C)O1
C/C=C(\C)C(=O)CC	27.2 ± 0.3	-24.4 ± 0.3
CC#CCC.CC=O	71.3 ± 0.3	17.1 ± 0.3


C=C(CC)C(C)=C=C(C)C
C=C(C)C1=C(C)C1(C)CC	55.9 ± 0.4	15.8 ± 0.4
C=C=CC.CC#CC(C)C	74.9 ± 0.4	40.7 ± 0.4


O=NO[C@]12CC=N[C@H](C1)O2
O=NOC1CC(=O)CC=N1	22.5 ± 0.7	-19.5 ± 0.7
C=C/N=C\CC(=O)ON=O	39.9 ± 0.7	-6.5 ± 0.7
C1=NC2C=C(C1)O2.O=NO	81.5 ± 0.8	69.3 ± 0.7


CCC(C)=C=C=N
C=C.CC#CC=N	54.9 ± 0.5	22.2 ± 0.5
CC/C(C)=C/C#N	69.6 ± 0.5	-39.6 ± 0.5
CC1(C#CN)CC1	83.1 ± 0.5	8.7 ± 0.5
CC.CC#CC#N	94.4 ± 0.5	-1.4 ± 0.5


CCOC(=O)N(C=S)NP
CCOC(=O)/N=C/S.N=P	41.5 ± 0.7	12.3 ± 0.7
CCOC(=O)/N=C/S[PH2]=N	42.8 ± 0.7	-7.3 ± 0.7
C=C.O=C(O)N(C=S)NP	51.9 ± 0.7	20.9 ± 0.7
CCO/C(O)=N\C=S.N=P	55.7 ± 0.7	24.2 ± 0.7
CCOC(=O)NC=S.N=P	75.6 ± 0.8	-1.6 ± 0.7


C[SiH2]C(F)Cl
C[SiH](F)CCl	46.8 ± 0.4	-57.7 ± 0.3
CC(Cl)[SiH2]F	50.3 ± 0.4	-46.5 ± 0.4
C[SiH](Cl)CF	50.6 ± 0.3	-37.5 ± 0.3
C/[SiH]=C\F.Cl	74.5 ± 2.0	40.6 ± 0.3
C/[SiH]=C/F.Cl	74.6 ± 2.0	40.6 ± 0.4
C/[SiH]=C/Cl.F	77.5 ± 0.4	28.8 ± 0.3
ClC1C[SiH2]1.F	88.6 ± 2.0	29.5 ± 0.4
C=[SiH]C(F)Cl.[H][H]	94.1 ± 0.4	60.5 ± 0.4
C=[SiH2].FCCl	98.1 ± 0.5	49.6 ± 0.4